Calculated reactions, lowest barriers found (electronic energies, gas phase; reactants and products apart)

{
 "reactant": "CC[C@H](C)[C@@H](C)OCO",
 "reactions_kcal_mol": [
  {
   "product": "C=O.CC[C@H](C)[C@@H](C)O",
   "barrier": 46.8,
   "reaction_energy": 17.1,
   "error": 0.4,
   "type": "loss of formaldehyde"
  },
  {
   "product": "CCC(C)C(C)=O.CO",
   "barrier": 79.9,
   "reaction_energy": 7.2,
   "error": 0.4,
   "type": "loss of methanol"
  },
  {
   "product": "CCC(C)CC.O=CO",
   "barrier": 90.5,
   "reaction_energy": -8.8,
   "error": 2.0,
   "type": "loss of formic acid"
  }
 ]
}

{
 "reactant": "BrC1CCN=N1.C=CC1(F)CO1",
 "reactions_kcal_mol": [
  {
   "product": "C[C@H](N1N=CC[C@@H]1Br)[C@]1(F)CO1",
   "barrier": 36.3,
   "reaction_energy": -28.7,
   "error": 0.8,
   "type": "addition"
  },
  {
   "product": "F[C@]1(CCN2N=CC[C@H]2Br)CO1",
   "barrier": 37.1,
   "reaction_energy": -30.8,
   "error": 0.8,
   "type": "addition"
  },
  {
   "product": "FC1(CCN2CCC(Br)=N2)CO1",
   "barrier": 38.6,
   "reaction_energy": -26.5,
   "error": 0.8,
   "type": "addition"
  },
  {
   "product": "C[C@H](N1CCC(Br)=N1)[C@]1(F)CO1",
   "barrier": 41.4,
   "reaction_energy": -25.5,
   "error": 0.8,
   "type": "addition"
  }
 ]
}

{
 "reactant": "CC1=C=NC(Br)=C2OC12",
 "reactions_kcal_mol": [
  {
   "product": "CC1=C=[N+]=C(Br)C([O-])=C1",
   "barrier": 7.3,
   "reaction_energy": -59.4,
   "error": 2.1,
   "type": "ring opening"
  }
 ]
}